Lowest calculated barriers found (gas phase, electronic energies; ±0.02 eV)

**NNC[Si]1=C[C]SC1**
1. [CH2-][Si]1(C=C=S)CN[NH2+]1; Ea = 0.51 eV   reaction energy -0.99 eV  ([4,5] sigmatropic shift)